Computed reactions and their energies (electronic energies, gas phase; relative to the pair in contact; products in contact; ±3 kJ/mol)

{
 "reactant": "C/N=C\\C(=O)OC.C=[N+]([O-])[O-]",
 "reactions_kj_mol": [
  {
   "product": "C=N/C=C(\\[O-])OC.C[N+](=O)[O-]",
   "reaction_energy": -18,
   "type": "hydrogen transfer between molecules"
  },
  {
   "product": "C/N=C\\C(=O)[O-].CC[N+](=O)[O-]",
   "reaction_energy": -162,
   "type": "substitution at carbon"
  },
  {
   "product": "C/N=C\\C([O-])(CON=O)OC",
   "reaction_energy": 31
  }
 ]
}